Calculated reactions (gas phase, no zero-point energy; relative to separate molecules; ±0.9 kcal/mol)

reactant: C=C=C(N)C#N.O=C=C1COC1
product: C=C(C(=[NH2+])C#N)C([O-])=C1COC1
barrier: 14.7 kcal/mol

reactant: C=C=C(N)C#N.O=C=C1COC1
product: C=C1OC(=C2COC2)N=C=C1N
barrier: 37.8 kcal/mol

reactant: C=C=C(N)C#N.O=C=C1COC1
product: C=C1COC(=C)C(N)(C#N)C1=O
barrier: 45.4 kcal/mol